Computed reactant, transition state and product (gas phase, no zero-point energy; ±0.7 kcal/mol)

N/C=N\C(=C/O)C(N)ON → N=CN[C@H](C=O)[C@@H](N)ON

20
reactant, positions in Å
N 1.115 1.606 -1.109
C 1.380 0.352 -1.595
N 1.085 -0.767 -1.053
C 0.467 -0.745 0.226
C 1.196 -0.543 1.330
O 2.528 -0.247 1.308
C -0.976 -1.164 0.258
N -1.513 -1.113 1.581
O -1.740 -0.425 -0.716
N -1.811 0.949 -0.305
H 0.866 1.665 -0.134
H 1.665 2.364 -1.471
H 1.854 0.342 -2.571
H 0.791 -0.638 2.322
H 2.833 -0.371 0.403
H -1.059 -2.180 -0.130
H -2.442 -1.510 1.589
H -1.587 -0.144 1.866
H -1.349 1.453 -1.056
H -2.800 1.165 -0.381

20
transition state, 43.8 kcal/mol above the reactant
N 0.975 1.544 -1.105
C 1.460 0.428 -1.602
N 1.286 -0.729 -0.971
C 0.518 -0.469 0.229
C 1.322 -0.696 1.360
O 2.586 -0.846 1.167
C -0.935 -0.930 0.275
N -1.453 -0.825 1.610
O -1.712 -0.268 -0.719
N -1.898 1.099 -0.317
H 0.540 0.794 0.153
H 1.227 2.394 -1.588
H 2.036 0.406 -2.522
H 0.965 -0.721 2.380
H 2.621 -0.902 0.151
H -0.961 -1.968 -0.052
H -2.325 -1.333 1.673
H -1.668 0.151 1.780
H -1.243 1.619 -0.897
H -2.834 1.301 -0.646

20
product, -9.2 kcal/mol relative to the reactant
N 0.709 1.715 -1.638
C 1.419 0.648 -1.681
N 1.337 -0.344 -0.760
C 0.616 -0.216 0.476
C 1.417 -0.887 1.574
O 2.413 -1.532 1.343
C -0.784 -0.860 0.405
N -1.397 -0.814 1.700
O -1.547 -0.277 -0.640
N -1.835 1.088 -0.276
H 0.486 0.842 0.731
H 0.934 2.303 -2.431
H 2.143 0.433 -2.466
H 1.024 -0.776 2.591
H 2.097 -1.006 -0.729
H -0.670 -1.896 0.087
H -2.243 -1.367 1.696
H -1.673 0.146 1.878
H -1.175 1.625 -0.843
H -2.763 1.226 -0.656

Bond lengths, start to saddle to product (Å; atoms in order): N1–H11 1.01, 1.53, 2.54; O6–H15 0.96, 1.02, 2.16; N3–H15 2.31, 1.75, 1.01; C4–H11 2.47, 1.27, 1.10


CS(=O)(=O)/C=C\CO → CS(=O)(O)=CC1CO1

16
reactant, positions in Å
C 1.012 -0.068 0.702
C 0.247 -1.046 1.193
C -0.993 -1.628 0.559
O -0.667 -2.615 -0.395
S 0.743 0.717 -0.848
C -0.369 2.039 -0.485
O 1.992 1.286 -1.251
O 0.054 -0.196 -1.722
H 1.910 0.275 1.197
H 0.573 -1.496 2.124
H -1.606 -0.842 0.113
H -1.585 -2.121 1.327
H -0.296 -2.139 -1.147
H -1.301 1.630 -0.109
H 0.098 2.699 0.241
H -0.529 2.562 -1.426

16
transition state, 49.9 kcal/mol above the reactant
C 1.020 -0.124 0.740
C 0.198 -1.240 1.105
C -1.190 -1.488 0.756
O -0.294 -2.228 -0.096
S 0.785 0.657 -0.688
C -0.399 1.966 -0.600
O 1.971 1.214 -1.256
O 0.016 -0.317 -1.609
H 2.052 -0.093 1.043
H 0.596 -1.860 1.894
H -1.757 -0.717 0.242
H -1.795 -2.115 1.400
H -0.064 -1.255 -1.112
H -1.305 1.595 -0.128
H 0.048 2.757 -0.005
H -0.599 2.304 -1.614

16
product, +49.3 kcal/mol relative to the reactant
C 1.027 -0.165 0.698
C 0.195 -1.299 1.082
C -1.220 -1.504 0.795
O -0.265 -2.245 0.005
S 0.799 0.662 -0.680
C -0.392 1.969 -0.607
O 1.976 1.234 -1.254
O -0.009 -0.278 -1.647
H 2.034 -0.072 1.069
H 0.586 -1.848 1.928
H -1.769 -0.752 0.238
H -1.823 -2.117 1.451
H -0.022 -1.195 -1.236
H -1.299 1.598 -0.140
H 0.051 2.761 -0.009
H -0.585 2.310 -1.622

Bond lengths, start to saddle to product (Å; atoms in order): O4–H13 0.96, 1.42, 1.64; C2–O4 2.41, 1.63, 1.51; O8–H13 2.06, 1.07, 1.00


C=CC(OC(F)(F)F)SC#N → FC(F)(F)O/C=C/CN=C=S ([3,3] sigmatropic shift)

15
reactant, positions in Å
C -1.002 -1.983 0.101
C -0.065 -1.185 0.607
C 0.217 0.153 0.033
S 1.793 0.156 -0.948
C 1.259 -0.886 -2.161
N 0.874 -1.606 -2.989
O 0.460 1.077 1.088
C -0.116 2.291 0.946
F -1.444 2.205 0.874
F 0.293 2.920 -0.154
F 0.208 3.013 1.997
H -1.174 -2.969 0.505
H -1.610 -1.674 -0.739
H 0.563 -1.485 1.434
H -0.581 0.495 -0.622

15
transition state, 21.2 kcal/mol above the reactant
C -0.696 -1.992 -0.531
C -0.157 -1.162 0.435
C -0.234 0.207 0.296
S 1.437 0.552 -1.637
C 1.102 -0.968 -2.055
N 0.696 -2.082 -2.128
O 0.286 0.965 1.305
C 0.015 2.299 1.269
F -1.295 2.530 1.233
F 0.554 2.887 0.207
F 0.518 2.830 2.358
H -0.658 -3.061 -0.406
H -1.431 -1.613 -1.225
H 0.482 -1.558 1.211
H -0.946 0.690 -0.357

15
product, -6.8 kcal/mol relative to the reactant
C -0.163 -1.661 -1.079
C 0.172 -0.943 0.189
C -0.503 0.133 0.565
S 2.772 0.097 -3.198
C 1.697 -0.820 -2.505
N 0.913 -1.591 -2.036
O -0.205 0.742 1.769
C -0.690 1.993 1.926
F -2.023 2.025 1.854
F -0.230 2.827 0.997
F -0.319 2.423 3.111
H -0.355 -2.715 -0.883
H -1.060 -1.241 -1.535
H 0.987 -1.314 0.796
H -1.318 0.567 0.002

Bond lengths, start to saddle to product (Å; atoms in order): C3–S4 1.86, 2.58, 4.99; C1–N6 3.63, 2.12, 1.44